Loss of carbon dioxide: 10 computed examples (gas phase, no zero-point energy; products apart; closed-shell steps only)

barrier, reaction energy in kcal/mol
O=C(O)/C=C1\PC1[SiH3] → C=C1PC1[SiH3].O=C=O: 70.1 ± 0.6, -2.4 ± 0.6
C=C(F)/C(=N\C)C(=O)O → CN=C=C(C)F.O=C=O: 52.9 ± 0.6, 2.2 ± 0.6
CC=C=C(C(C)=O)C(=O)O → CCC#CC(C)=O.O=C=O: 45.8 ± 0.4, -4.0 ± 0.4
O=C(O)CC(CO)OP(=O)(O)O → CC(CO)OP(=O)(O)O.O=C=O: 80.7 ± 0.8, -3.7 ± 0.8
CC/C(Cl)=C/C(=O)O → C=C(Cl)CC.O=C=O: 67.6 ± 0.6, -5.9 ± 0.6
C/C=C(\SC)SC(=O)O → C/C=C(/S)SC.O=C=O: 40.7 ± 0.6, -6.5 ± 0.6
N=C=C(Cl)/C(=C\SN)OC=O → N=CC(Cl)=C=CSN.O=C=O: 61.9 ± 0.8, -19.9 ± 0.8
CCOC(=O)N(O)C=O → CCO/C=N/O.O=C=O: 63.8 ± 0.7, 1.3 ± 0.6
CC(N)(C=O)CC(=O)O → CC(C)(N)C=O.O=C=O: 80.9 ± 0.6, -4.3 ± 0.6
C/C=C(\SC)SC(=O)O → CCC(=S)SC.O=C=O: 24.6 ± 0.6, -18.0 ± 0.6